Lowest calculated barriers found (gas phase, electronic energies; reactants and products apart; closed-shell steps only)

**BO.C=C(C)C1CN1**

| product | reaction energy (kcal/mol) | barrier (kcal/mol) | kind |
|---|---|---|---|
| CC(C)(BO)C1CN1 | -30.0 ± 0.6 | 16.6 ± 0.6 | addition |
| BOC(C)(C)C1CN1 | -16.9 ± 0.6 | 44.4 ± 0.6 | addition |

**C[C@H]1OCC([SiH3])=C[C@@H]1N**

| product | reaction energy (kcal/mol) | barrier (kcal/mol) | kind |
|---|---|---|---|
| C/C=C(N)/C=C(/[SiH3])CO | 8.1 ± 0.6 | 73.0 ± 0.7 |  |
| C=C([SiH3])CC(N)C(C)=O | -2.2 ± 0.6 | 74.8 ± 0.6 |  |
| CCOC/C([SiH3])=C\C=N | 16.8 ± 0.6 | 106.1 ± 0.6 |  |

**C=C1C(=N)C1(N)C(C)C**

| product | reaction energy (kcal/mol) | barrier (kcal/mol) | kind |
|---|---|---|---|
| C=C=C([NH-])C(=[NH2+])C(C)C | 7.5 ± 0.6 | 22.0 ± 0.7 | ring opening |

**N#COC1=NC1.O=CB(O)CF**

| product | reaction energy (kcal/mol) | barrier (kcal/mol) | kind |
|---|---|---|---|
| N#COC1=CN1C(O)B(O)CF | 19.1 ± 0.8 | 30.8 ± 0.8 | addition |

**BrC1=C2CC12.CNN=C=C=N**

| product | reaction energy (kcal/mol) | barrier (kcal/mol) | kind |
|---|---|---|---|
| CN/N=C(\C#N)[C@]1(Br)[C@H]2C[C@H]21 | -103.0 ± 0.8 | 6.0 ± 0.8 | addition |

**CN1C[C@H](O)S[C@]1(C)N=C=O**

| product | reaction energy (kcal/mol) | barrier (kcal/mol) | kind |
|---|---|---|---|
| CN(CC=O)C(C)(S)N=C=O | 12.8 ± 0.8 | 52.0 ± 0.8 |  |
| CN1C=CSC1(C)N=C=O.O | 11.3 ± 0.8 | 68.8 ± 0.8 | loss of water |
| C=C(N=C=O)SC(O)CNC | 18.0 ± 0.8 | 69.4 ± 0.8 |  |
| CN(/C=C/O)C(C)(S)N=C=O | 21.1 ± 0.8 | 73.9 ± 0.8 |  |
| C/N=C\C(O)S/C(C)=N\C=O | 27.9 ± 0.8 | 83.0 ± 0.8 |  |

**CN(C(N)=O)C1CCS1**

| product | reaction energy (kcal/mol) | barrier (kcal/mol) | kind |
|---|---|---|---|
| CN(C(=N)O)C1CCS1 | 16.7 ± 0.6 | 47.0 ± 0.6 | [1,3] hydrogen shift |
| C[NH+](C(=N)[O-])C1CCS1 | 27.4 ± 0.6 | 47.9 ± 0.6 | [1,3] hydrogen shift |
| CN(/C=C/CS)C(N)=O | -0.2 ± 0.6 | 50.5 ± 2.1 |  |
| C=C.CN(C=S)C(N)=O | 14.8 ± 0.7 | 58.1 ± 0.7 | retro-[2+2] cycloaddition |
| C/N=C(/N)O.C1=CSC1 | 40.8 ± 0.6 | 66.1 ± 0.6 |  |

**C[C@]1(CO)N[C@]1(S)Cl**

| product | reaction energy (kcal/mol) | barrier (kcal/mol) | kind |
|---|---|---|---|
| CC(N)(CO)C(=S)Cl | -18.1 ± 0.6 | 31.8 ± 0.6 |  |
| CC1(CO)N=C1S.Cl | 17.8 ± 0.6 | 38.4 ± 0.6 | loss of hydrogen chloride |
| CC1(CO)NC1=S.Cl | 12.3 ± 0.6 | 39.3 ± 0.6 | loss of hydrogen chloride |
| CC(Cl)(CO)C(=N)S | -19.2 ± 0.6 | 50.6 ± 0.6 |  |
| CC(CO)NC(=S)Cl | -26.9 ± 0.6 | 59.5 ± 0.6 |  |

**CC1=C(N)C(N)NN1**

| product | reaction energy (kcal/mol) | barrier (kcal/mol) | kind |
|---|---|---|---|
| CC(=N)[C@]1(N)N[C@@H]1N | -2.9 ± 0.6 | 43.4 ± 0.6 | [1,3] shift of a group |
| Cc1[nH]ncc1N.N | -15.4 ± 0.6 | 52.1 ± 0.6 | loss of ammonia |
| CC1=C(N)C(N)[NH2+][N-]1 | 28.5 ± 0.6 | 60.1 ± 0.6 | [1,2] hydrogen shift |

**CCCOC(C)([SiH3])S**

| product | reaction energy (kcal/mol) | barrier (kcal/mol) | kind |
|---|---|---|---|
| CC([SiH3])=S.CCCO | 14.2 ± 0.6 | 37.9 ± 0.6 |  |
| CCCOC(C)[SiH2]S | -23.0 ± 0.6 | 38.4 ± 0.6 |  |
| C=C([SiH3])OCCC.S | 16.8 ± 0.6 | 51.9 ± 0.6 | loss of hydrogen sulfide |
| CCCOC(C)=[SiH2].S | 41.1 ± 0.6 | 63.8 ± 0.7 | loss of hydrogen sulfide |
| CC(=[SiH2])S.CCCO | 32.7 ± 0.6 | 64.2 ± 0.6 |  |
| CC(=O)[SiH3].CCCS | 7.4 ± 0.6 | 79.1 ± 0.6 |  |
| C.CCCOC([SiH3])=S | 4.3 ± 0.6 | 81.2 ± 2.1 | loss of methane |

**C=C(C)C1CN1.[SiH4]**

| product | reaction energy (kcal/mol) | barrier (kcal/mol) | kind |
|---|---|---|---|
| C=C(C)C1CN1[SiH3].[H][H] | -5.2 ± 0.5 | 40.3 ± 0.5 |  |
| C=CC(=C)C.N[SiH3] | -40.1 ± 0.5 | 52.7 ± 0.5 |  |
| C=C(C)C(C)N[SiH3] | -54.1 ± 0.5 | 58.2 ± 0.5 |  |

**C[C@H](O[C@H](N)O)N(C)[C@H](N)O**

| product | reaction energy (kcal/mol) | barrier (kcal/mol) | kind |
|---|---|---|---|
| C[C@H](O)N(C)[C@H](N)O.NC=O | 0.5 ± 0.8 | 37.7 ± 0.8 |  |